Calculated relative energies of isomers, kcal/mol (gas phase, electronic energies; best shapes found)

C=C1CCN=C1CC  0.0
C/C=C1/C=CCCN1  2.8 ± 0.6
CCC12C=C1CCN2  61.2 ± 0.6

---

O[C@H]1CC[C@H](F)NO1  0.0
O[C@H]1C[C@H](CF)NO1  5.3 ± 0.6
O=CCCC(F)NO  8.3 ± 0.6
[O-][NH+]1C(O)CCC1F  30.7 ± 0.6

---

CC(=O)[C@H]1C[C@@H]1C(C)=O  0.0
CC(=O)[C@H]1C[C@@H]1CC=O  9.5 ± 0.4
CC(=O)[C@H]1C[C@@H]1[C@@H]1CO1  30.6 ± 0.4

---

CC(C)(CC=O)SCCl  0.0
CC1(SCCl)CCOC1  1.5 ± 0.6
C[C@H]1COC[C@H]1SCCl  2.8 ± 0.6
C=CC(C)(CO)SCCl  10.7 ± 0.6

---

O=[N+]([O-])[C@H]1C[C@H]1S  0.0
[O-]/[N+](O)=C\CC=S  2.3 ± 0.5
[O-]/[N+](O)=C/CC=S  4.4 ± 0.5

---

C#CC1(O)CCC(CBr)=N1  0.0
C#CC(=O)/N=C(\CC)CBr  6.1 ± 0.7
C#CC(=O)CCC(=N)CBr  6.9 ± 0.7
C=C1N2/C(=C\Br)CCC12O  13.5 ± 0.7

---

C=C=C(C(=C)C(O)O)C(N)=O  0.0
C=C=C1C(=C)[C@H](O)O[C@]1(N)O  11.3 ± 0.8
C=C=C(C(=C)C(O)O)C(=N)O  12.7 ± 0.8
C=C=C(C(=C)C=O)C(N)(O)O  15.3 ± 0.8

---

C[C@](O)(Br)[C@H]1CCCS1  0.0
C[C@]1(Br)CCCS[C@H]1O  0.5 ± 0.6
CC(Br)(C=O)CCCS  13.2 ± 0.7
C=CC[C@](C)(Br)[C@H](O)S  21.9 ± 0.6

---

CC(CC#N)CC=O  0.0
C/C(=C/CC#N)CO  14.2 ± 0.6
N#CC[C@H]1C[C@@H]1CO  19.7 ± 0.6
N=C=C[C@H]1C[C@@H]1CO  46.5 ± 0.6

---

C/C=C/c1ccc(Cl)cc1  0.0
C=C(C)c1ccc(Cl)cc1  0.5 ± 0.7
C=CCc1ccc(Cl)cc1  4.5 ± 0.7
Clc1ccc(C2CC2)cc1  9.4 ± 0.7
C=C/C=C1/C=CC(Cl)=CC1  29.1 ± 0.7
Cl[C@@H]1C=C[C@]2(C=C1)[C@H]1C[C@H]12  60.4 ± 0.7